Calculated reaction path (electronic energies, gas phase; ±0.6 kcal/mol)

C=C1C(C)=CCC1(O)F → C=C1C(=O)CC=C1C.F (loss of hydrogen fluoride)

Start (Å)
C 0.160 1.660 -1.246
C 0.170 0.589 -0.450
C -0.898 -0.380 -0.213
C -2.182 -0.364 -0.967
C -0.539 -1.228 0.766
C 0.821 -0.926 1.329
C 1.355 0.161 0.385
O 1.955 1.248 0.985
F 2.294 -0.440 -0.456
H -0.708 1.904 -1.842
H 1.021 2.308 -1.308
H -2.701 0.585 -0.825
H -2.837 -1.168 -0.640
H -2.000 -0.477 -2.037
H -1.161 -2.031 1.137
H 1.487 -1.788 1.330
H 0.754 -0.539 2.347
H 2.696 0.928 1.508

Saddle point (Å), 38.2 kcal/mol above the start
C 0.124 1.787 -1.042
C 0.099 0.679 -0.293
C -0.907 -0.379 -0.195
C -2.090 -0.452 -1.097
C -0.586 -1.217 0.807
C 0.673 -0.807 1.518
C 1.160 0.342 0.677
O 2.135 1.125 0.999
F 2.461 -0.527 -0.406
H -0.674 2.022 -1.733
H 0.957 2.471 -0.959
H -2.699 0.449 -1.010
H -2.711 -1.312 -0.857
H -1.773 -0.532 -2.138
H -1.167 -2.082 1.091
H 1.435 -1.579 1.591
H 0.481 -0.426 2.526
H 2.765 0.477 0.317

Product (Å), -6.4 kcal/mol from the start
C -0.121 1.766 -1.345
C -0.064 0.695 -0.544
C -1.096 -0.291 -0.220
C -2.469 -0.238 -0.794
C -0.605 -1.202 0.641
C 0.829 -0.950 1.009
C 1.155 0.303 0.218
O 2.219 0.891 0.204
F 3.886 -0.324 1.791
H -1.021 2.028 -1.882
H 0.752 2.392 -1.463
H -2.936 0.726 -0.587
H -3.096 -1.023 -0.379
H -2.437 -0.356 -1.878
H -1.174 -2.032 1.035
H 1.507 -1.757 0.728
H 0.987 -0.769 2.074
H 3.369 0.185 1.193

Bond lengths, start to saddle to product (Å; atoms in order): C7-F9 1.40, 1.90, 3.21; O8-H18 0.96, 1.13, 1.67; F9-H18 2.43, 1.27, 0.94


C=NCC1(O)CC1 → C=NC.O=C1CC1

Start (Å)
C -0.953 -0.030 2.538
N -0.230 -0.562 1.642
C -0.728 -0.487 0.278
C 0.233 0.299 -0.568
O 0.359 1.640 -0.186
C 1.438 -0.375 -1.144
C 0.288 0.054 -2.034
H -1.913 0.446 2.322
H -0.612 -0.045 3.568
H -0.798 -1.502 -0.115
H -1.719 -0.018 0.230
H 0.814 1.651 0.661
H 1.575 -1.429 -0.950
H 2.339 0.215 -1.199
H 0.445 0.921 -2.656
H -0.355 -0.710 -2.445

Saddle point (Å), 59.4 kcal/mol above the start
C -0.678 0.417 2.187
N -0.386 -0.749 1.521
C -0.858 -0.790 0.281
C 0.373 0.389 -0.494
O 0.338 1.508 0.106
C 1.506 -0.346 -1.099
C 0.283 0.088 -1.952
H -1.689 0.815 2.064
H -0.300 0.459 3.201
H -0.681 -1.706 -0.269
H -1.762 -0.236 0.019
H -0.051 1.164 1.465
H 1.619 -1.405 -0.921
H 2.424 0.207 -1.235
H 0.409 0.938 -2.606
H -0.366 -0.690 -2.325

Product (Å), 24.2 kcal/mol from the start
C -0.794 0.027 1.861
N -0.908 -0.684 0.600
C -2.064 -1.084 0.271
C 0.984 1.214 -0.876
O 0.437 2.199 -0.468
C 2.010 0.193 -0.658
C 1.113 0.227 -1.947
H -1.751 0.121 2.384
H -0.087 -0.500 2.499
H -2.195 -1.613 -0.667
H -2.949 -0.918 0.892
H -0.390 1.019 1.665
H 1.793 -0.593 0.049
H 3.049 0.472 -0.769
H 1.581 0.526 -2.875
H 0.353 -0.537 -2.017

Bond lengths, start to saddle to product (Å; atoms in order): C3-C4 1.50, 1.87, 3.99; O5-H12 0.96, 1.46, 2.57; C1-H12 3.08, 1.21, 1.09


CN(C)/C=C/c1cccs1.[Br-] → CBr.C[N-]/C=C/c1cccs1 (substitution at carbon)

Start (Å)
C 0.752 -0.058 -0.204
C -0.566 0.243 -0.072
N -1.537 0.077 -1.003
C -2.926 -0.030 -0.566
C -1.206 -0.616 -2.220
C 1.754 0.235 0.795
C 3.075 -0.148 0.779
C 3.809 0.282 1.918
C 3.046 0.996 2.794
S 1.429 1.154 2.228
H 1.117 -0.546 -1.097
H -0.925 0.683 0.852
H -3.608 0.288 -1.349
H -3.092 0.608 0.297
H -3.193 -1.055 -0.296
H -2.054 -0.557 -2.898
H -0.972 -1.673 -2.039
H -0.341 -0.150 -2.694
H 3.494 -0.730 -0.029
H 4.855 0.067 2.077
H 3.338 1.434 3.733
Br -6.361 -0.104 -0.561

Saddle point (Å), 43.7 kcal/mol above the start
C 0.813 -0.141 -0.205
C -0.521 0.234 -0.151
N -1.478 0.042 -1.044
C -3.613 0.085 -0.607
C -1.100 -0.697 -2.219
C 1.778 0.164 0.805
C 3.121 -0.179 0.836
C 3.812 0.284 1.986
C 3.017 0.984 2.846
S 1.400 1.082 2.241
H 1.191 -0.687 -1.061
H -0.846 0.773 0.743
H -3.669 0.672 -1.500
H -3.341 0.561 0.314
H -3.548 -0.982 -0.681
H -1.969 -0.814 -2.870
H -0.716 -1.701 -1.980
H -0.313 -0.187 -2.790
H 3.581 -0.753 0.044
H 4.861 0.103 2.169
H 3.278 1.443 3.784
Br -5.850 0.114 -0.215

Product (Å), 37.4 kcal/mol from the start
C 0.939 -0.148 -0.245
C -0.403 0.242 -0.175
N -1.390 0.044 -1.023
C -4.222 0.107 -0.482
C -1.002 -0.687 -2.206
C 1.906 0.150 0.755
C 3.252 -0.200 0.792
C 3.942 0.264 1.941
C 3.154 0.973 2.802
S 1.533 1.075 2.196
H 1.303 -0.711 -1.094
H -0.690 0.800 0.721
H -4.011 0.694 -1.362
H -3.771 0.542 0.397
H -3.922 -0.922 -0.610
H -1.863 -0.809 -2.868
H -0.610 -1.691 -1.974
H -0.210 -0.174 -2.775
H 3.711 -0.778 0.003
H 4.992 0.078 2.123
H 3.419 1.432 3.738
Br -6.172 0.121 -0.211

Changing bonds at start, saddle and product (Å; atoms numbered as listed): N3-C4 1.46, 2.18, 2.88; C4-Br22 3.44, 2.27, 1.97